[1,5] hydrogen shift: 20 computed examples (gas phase, electronic energies; closed-shell steps only)

(barrier; kcal/mol)
- C=C1CNN/C1=C/O → CC1=C(C=O)NNC1: 23.2 ± 0.6
- C/C=C(/CN(C)CP)N=O → C=C/C(CN(C)CP)=N\O: 24.0 ± 0.7
- C/N=C(/C=O)C(=C=O)CO → C=N/C(C=O)=C(\C=O)CO: 27.8 ± 0.7
- C/C=C(/C(Cl)=C\O)C(C)(F)F → CC/C(=C(/Cl)C=O)C(C)(F)F: 30.3 ± 0.8
- CN/C(C(Br)=C=O)=C(\C)O → CN/C(C(C)=O)=C(\Br)C=O: 30.7 ± 0.7
- C=CC1=CC(Cl)C=C1 → C=CC1=CCC(Cl)=C1: 32.4 ± 0.6
- C/C=C/C(C#CF)=N/C → C=NC(=C=CF)/C=C/C: 33.1 ± 0.6
- C/C=C1\C(=O)NC=C1C → C=Cc1c(C)c[nH]c1O: 34.4 ± 0.7
- C=C(N)/C(C#CF)=C/C → C=CC(=C=CF)C(=C)N: 40.6 ± 0.6
- C=C=NC(C)N(C)CO → C=C[N-]C(C)[N+](=C)CO: 41.5 ± 0.6
- C/C(F)=N\C=C\O → C=C(F)/N=C\CO: 46.1 ± 0.5
- COCCC#CN=C(C)C → C=C(C)N=C=CCCOC: 49.9 ± 0.7
- CC1=NC(O)CC=C1 → CC1=CC=CC(O)N1: 52.7 ± 0.6
- C/C=C(/C(Cl)=C\O)C(C)(F)F → CC/C(=C(\Cl)C=O)C(C)(F)F: 60.4 ± 0.8
- CC=C=C(CC)NN → C=C/[C-]=C(/CC)[NH2+]N: 63.1 ± 0.6
- CCC#CC1=CC(CC)O1 → CC=C=C=C1CC(CC)O1: 65.9 ± 0.4
- O=C1C=CC2(CCS2)C1=O → [O-]C1=C(O)C2(C=C1)CC=[S+]2: 69.2 ± 2.1
- C=N/C(Cl)=C(/C)N(N)[SiH3] → C=C(/C(Cl)=N/C)N(N)[SiH3]: 76.1 ± 0.7
- NOC1=NC(=S)OC1 → NOc1coc(S)n1: 79.5 ± 0.6
- O=C1CCC2=C1C(F)N2 → OC1=C2C(=NC2F)CC1: 80.5 ± 0.6